[R]C1C[OH+]1: computed barriers against R (electronic energies, gas phase; lowest routes found; ±0.5 kcal/mol)

R = cyanomethyl: N#CCC1C[OH+]1 → N#CCCC=[OH+]

barrier, reaction energy (kcal/mol)
R = methyl, 16, -20
R = cyanomethyl, 27, -23
R = difluoromethyl, 32, -27
R = fluoromethyl, 33, -24
R = trifluoromethyl, 34, -25